Calculated relative energies of isomers, kJ/mol (gas phase, electronic energies; best shapes found)

isomer,energy
C=C(F)/N=C(/C)OC,0
CC(=O)C1(F)CN1C,15 ± 2
CO[C@@]1(C)N=C[C@@H]1F,60 ± 2
COC(C)(F)C1=NC1,96 ± 2
CO[C@@]1(C)N2C[C@@]21F,160 ± 2

isomer,energy
CC/C(=C/CC=O)C(Br)CO,0
CC/C(=C/C=C/O)C(Br)CO,16 ± 3
CC[C@@]1(CCC=O)OC[C@H]1Br,28 ± 3

isomer,energy
CC[C@@H]1[C@@H](C)SC[C@]1(F)Cl,0
CC[C@@H]1[C@@H](C)SC[C@@]1(F)Cl,1 ± 3
C/C=C(\CC)C(F)(Cl)CS,78 ± 3

isomer,energy
CNCSC(=O)C(C)C,0
CC(C)N(C)CSC=O,58 ± 3
CNCSC(O)=C(C)C,90 ± 3

isomer,energy
O=C(Cl)C#CCCl,0
O=C(C#CCl)CCl,49 ± 2
O=C1C(Cl)=C1CCl,59 ± 2
O/C(C#CCl)=C/Cl,80 ± 2
O=C1/C(=C\Cl)C1Cl,100 ± 2

isomer,energy
C[C@@]1(S)CCO[C@H]1CN,0
CC(S)(CC=O)CCN,1 ± 3
C=C[C@@](C)(S)[C@@H](O)CN,33 ± 3
CCOC(CN)C(C)=S,52 ± 3
C[C@@]1([S-])CCO[C@H]1C[NH3+],164 ± 3

isomer,energy
O=C1CC(Cl)NO1,0
O=C1ONCC1Cl,28 ± 2
OC1=CC(Cl)NO1,89 ± 2
O=C=CC(Cl)NO,128 ± 2

isomer,energy
CP(C)C/C=[NH+]/[B-](F)(F)F,0
CP1CC([NH2+][B-](F)(F)F)C1,11 ± 3
C=C[NH+](P(C)C)[B-](F)(F)F,32 ± 3
CP(C)CC(F)NB(F)F,70 ± 3

isomer,energy
CC=C=C1C=NNC1N,0
CC#CC1=CNNC1N,36 ± 3
CC=C=C=CNNC=N,113 ± 3
CC#CC1=C[N-][NH2+]C1N,120 ± 3

isomer,energy
O=COC/C(C=O)=C/O,0
O=CC1OC/C(=C\O)O1,110 ± 2
O=C[C@@]12CO[C@@H](O1)[C@H]2O,151 ± 2